Calculated relative energies of isomers, kcal/mol (gas phase, electronic energies; best shapes found; machine-learned potential, ±0.6 kcal/mol)

COC(N)CCC=O  0.0
COC(N)/C=C/CO  14.2
CO[C@@H](N)C[C@H]1CO1  23.2

---

C/C(=C/P)N(N)C=N  0.0
CC1(CP)N=CN1N  8.9
C/C(=C/[PH-])N(N)C=[NH2+]  15.5